Reactions found by calculation (electronic energies, gas phase; reactants and products apart; closed-shell steps only; from a machine-learned potential)

reactant: CC(C)C([CH3:1])=[C:2]=CC#N
product: CC(C)C(=[CH2:1])/[CH:2]=C\C#N
bonds: broken C1–H3; formed C2–H3
barrier: 66 ± 1 kcal/mol
reaction energy: -12 ± 1 kcal/mol

reactant: CC(C)C([CH3:1])=[C:2]=CC#[N:3]
product: CC(C)C1=[C:2](C=C=[NH:3])[CH2:1]1
bonds: broken C1–H4; formed C1–C2, N3–H4
barrier: 76 ± 1 kcal/mol
reaction energy: 42 ± 1 kcal/mol

* * *

reactant: C[C:3]#C[CH:4](C)O.FC1C[C:2](=[CH2:1])O1
product: C[C:3](=C=[C:4](C)O)[CH2:1][C@H:2]1C[C@H](F)O1
bonds: broken C4–H5; formed C1–C3, C2–H5
barrier: 35 ± 1 kcal/mol
reaction energy: -27 ± 1 kcal/mol

reactant: CC#CC(C)[OH:3].FC1C[C:2](=[CH2:1])O1
product: CC#C[C@H](C)[O:3][CH2:1][C@@H:2]1C[C@H](F)O1
bonds: broken O3–H4; formed C1–O3, C2–H4
barrier: 63 ± 1 kcal/mol
reaction energy: -14 ± 1 kcal/mol

* * *

reactant: C=[C:1]1C([SiH](O)C#N)=C[C:2]1=S
product: C=[C:1]=C(C=[C:2]=S)[SiH](O)C#N
bonds: broken C1–C2
barrier: 36 ± 1 kcal/mol
reaction energy: 9 ± 1 kcal/mol

reactant: C=C1C(=S)C=[C:1]1[SiH:2](O)C#N
product: C=C1C([S-])=C[CH:1]1[Si:2](=[OH+])C#N
bonds: broken Si2–H3; formed C1–H3
barrier: 64 ± 1 kcal/mol
reaction energy: 32 ± 2 kcal/mol

reactant: N#C[SiH:4](O)C1=[CH:3]C(=S)[C:2]1=[CH2:1]
product: N#C/[Si:4](O)=C1\[C@:2]2([CH3:1])C(=S)[C@@H:3]12
bonds: broken Si4–H5; formed C1–H5, C2–C3
barrier: 68 ± 1 kcal/mol
reaction energy: 44 ± 1 kcal/mol

reactant: N#C[SiH:4](O)C1=[CH:3]C(=S)[C:2]1=[CH2:1]
product: N#C/[Si:4](O)=C1/[C@@:2]2([CH3:1])C(=S)[C@H:3]12
bonds: broken Si4–H5; formed C1–H5, C2–C3
barrier: 69 ± 1 kcal/mol
reaction energy: 45 ± 1 kcal/mol

reactant: N#C[SiH](O)C1=CC(=[S:2])C1=[CH2:1]
product: N#C[SiH](O)C1=CC2=C1[CH2:1][S:2]2
bonds: formed C1–S2
barrier: 79 ± 2 kcal/mol
reaction energy: 59 ± 1 kcal/mol

reactant: C=[C:1]1[C:2](=[S:3])C=[C:4]1[SiH](O)C#N
product: C=[C:1]1[C@:2]2(C=[C:4]2[Si@@H](O)C#N)[S:3]1
bonds: broken C1–C4; formed C1–S3, C2–C4
barrier: 80 ± 2 kcal/mol
reaction energy: 37 ± 1 kcal/mol

* * *

reactant: O=[C:1]=C(F)N1NC1[N:2]=O
product: O=[C:1]1C(F)=[N+]2NC2[N:2]1[O-]
bonds: formed C1–N2
barrier: 5 ± 1 kcal/mol
reaction energy: -18 ± 2 kcal/mol

* * *

reactant: CC[Si@H](F)[C@:2](N)([O:1]CC)[SiH3:3]
product: CC[OH:1].CC[SiH](F)[C:2](N)=[SiH2:3]
bonds: broken O1–C2, Si3–H4; formed O1–H4
barrier: 44 ± 1 kcal/mol
reaction energy: 25 ± 1 kcal/mol

reactant: CCO[C@]([Si@@H](F)CC)([NH2:1])[SiH3:2]
product: CCO[C@]([Si@@H](F)CC)([NH3+:1])[SiH2-:2]
bonds: broken Si2–H3; formed N1–H3
barrier: 57 ± 1 kcal/mol
reaction energy: 43 ± 1 kcal/mol

reactant: CC[O:1][C@:2](N)([SiH3])[Si@@H:3](F)CC
product: CC/[Si:3](F)=[C:2](\N)[SiH3].CC[OH:1]
bonds: broken O1–C2, Si3–H4; formed O1–H4
barrier: 60 ± 1 kcal/mol
reaction energy: 33 ± 1 kcal/mol

reactant: CC[Si@H](F)[C@:3](N)([O:2][CH2:1]C)[SiH3:4]
product: CC[Si@H](F)[C@H:3](N)[SiH3:4].C[CH:1]=[O:2]
bonds: broken C1–H5, O2–C3, Si4–H6; formed C3–H6, Si4–H5
barrier: 64 ± 1 kcal/mol
reaction energy: 4 ± 1 kcal/mol

reactant: CCO[C@:1](N)([SiH3:2])[Si@@H:3](F)CC
product: CCO/[C:1](N)=[Si:3](/F)CC.[SiH4:2]
bonds: broken C1–Si2, Si3–H4; formed Si2–H4
barrier: 65 ± 1 kcal/mol
reaction energy: 46 ± 1 kcal/mol

* * *

reactant: CP(c1cccc(Br)c1)([CH3:1])=[O:2]
product: CP(c1cccc(Br)c1)(=[CH2:1])[OH:2]
bonds: broken C1–H3; formed O2–H3
barrier: 58 ± 1 kcal/mol
reaction energy: 36 ± 1 kcal/mol